Calculated barriers for different R in [R]CC(=O)OC(=O)CC(=O)OC (gas phase, electronic energies; lowest routes found; machine-learned potential)

R = vinyl: C=CCC(=O)OC(=O)CC(=O)OC → C=CCC(=O)O.COC(=O)C=C=O

barrier, kJ/mol
COC(=O)CC(=O)OC(C)=O → CC(=O)O.COC(=O)C=C=O: 141 ± 2
C=CCC(=O)OC(=O)CC(=O)OC → C=CCC(=O)O.COC(=O)C=C=O: 138 ± 2
COC(=O)CC(=O)OC(=O)CC(F)F → COC(=O)C=C=O.O=C(O)CC(F)F: 149 ± 4
COC(=O)CC(=O)OC(=O)CN(C)C → CN(C)CC(=O)O.COC(=O)C=C=O: 141 ± 4
COC(=O)CC(=O)OC(=O)CCO → COC(=O)C=C=O.O=C(O)CCO: 157 ± 2